[1,3] hydrogen shift: 15 computed examples (gas phase, no zero-point energy; closed-shell steps only)

reaction energy in kJ/mol
N#CCCO/C=C/C(N)=O → N#CCCOC=C=C(N)O: 165 ± 3
COC(=O)CC(=O)OP(=O)(O)O → COC(=O)/C=C(/O)OP(=O)(O)O: 78 ± 4
CC(=O)O/C=C/OCCc1ccccc1 → C=C(O)O/C=C/OCCc1ccccc1: 108 ± 3
CS/C=C/PSC → CSC/C=P/SC: -6 ± 2
C=C(CF)C(N)(CC)C(N)=S → C=C(CF)C(N)(CC)C(=N)S: 54 ± 3
CS(=O)/C=C/OCO → C[S+](O)/[C-]=C/OCO: 150 ± 2
O/C=C/OCF → O=CCOCF: -41 ± 2
COC(=S)NC(C)=O → CO/C(S)=N\C(C)=O: 74 ± 2
C=C1NC[C@@H](C)[C@H](C)[C@H]1C → CC1=NC[C@@H](C)[C@H](C)[C@H]1C: -24 ± 3
NC1=NCS1 → N=C1NCS1: 2 ± 2
C=C(N)N → [CH-]=C(N)[NH3+]: 310 ± 1
C=C=C(P)C(=C=N)CN → C=CC(=P)C(=C=N)CN: -59 ± 3
CC(C)CC(=O)OP(=O)(O)O → CC(C)/C=C(/O)OP(=O)(O)O: 103 ± 3
COCC(Cl)N=O → COC/C(Cl)=N\O: -62 ± 2
CC(=O)O/C=C/OCC=O → C=C(O)O/C=C/OCC=O: 114 ± 2